Calculated reaction energies (gas phase, electronic energies; relative to separate molecules; closed-shell steps only; ±0.8 kcal/mol)

reactant: C=C1C[NH:1]N1O.C[C:2]1=[C:3](NP)C1
product: C=C1C[N:1]([C@@:2]2(C)C[C@@H:3]2NP)N1O
bonds: broken N1-H4; formed N1-C2, H4-C3
reaction energy: -43.1 kcal/mol